Easiest reactions found, calculated (gas phase, electronic energies; products apart)

CC(C)=C=NCO
- C=O.CC(C)C#N: barrier 25.2 ± 0.5 kcal/mol; ΔE = -9.5 ± 0.5 kcal/mol  (loss of formaldehyde)
- CC(C)(C#N)CO: barrier 49.1 ± 2.1 kcal/mol; ΔE = -30.0 ± 0.5 kcal/mol  ([1,3] shift of a group)
- C=O.CC(C)=C=N: barrier 51.3 ± 0.5 kcal/mol; ΔE = +17.3 ± 0.5 kcal/mol  (loss of formaldehyde)
- C=NC(O)=C(C)C: barrier 58.6 ± 0.5 kcal/mol; ΔE = -10.9 ± 0.5 kcal/mol  ([1,3] shift of a group)
- CC(C)=C/N=C/O: barrier 62.3 ± 0.5 kcal/mol; ΔE = -22.3 ± 0.5 kcal/mol  ([1,3] hydrogen shift)
- C=C(C)/C=N/CO: barrier 70.2 ± 0.5 kcal/mol; ΔE = -10.1 ± 0.5 kcal/mol  ([1,3] hydrogen shift)


CCC(O)(SBr)C12CP1(C)=N2
- C=C(/N=P/C)C(O)(CC)SBr: barrier 29.6 ± 0.8 kcal/mol; ΔE = +8.6 ± 0.8 kcal/mol
- C/C=C(\O)C12CP1(C)=N2.SBr: barrier 51.2 ± 0.8 kcal/mol; ΔE = +17.4 ± 0.8 kcal/mol
- C=PC.CCC(O)(C#N)SBr: barrier 60.1 ± 0.8 kcal/mol; ΔE = +26.4 ± 0.8 kcal/mol
- C/C=C(/SBr)C12CP1(C)=N2.O: barrier 73.8 ± 0.9 kcal/mol; ΔE = +12.7 ± 0.8 kcal/mol  (loss of water)
- C.CCC(O)(SBr)C12C=P1=N2: barrier 82.2 ± 0.8 kcal/mol; ΔE = +46.6 ± 0.8 kcal/mol  (loss of methane)


C=COC(C)(CCC)CCC
- CC/C=C(\C)CCC.CC=O: barrier 44.8 ± 0.5 kcal/mol; ΔE = +6.6 ± 0.5 kcal/mol  (loss of acetaldehyde)
- C=C(CCC)CCC.CC=O: barrier 48.4 ± 0.5 kcal/mol; ΔE = +7.1 ± 0.4 kcal/mol  (loss of acetaldehyde)
- C=COC(=C)CCC.CCC: barrier 113.9 ± 0.4 kcal/mol; ΔE = +21.8 ± 0.4 kcal/mol


C[C@H]1C=N[C@H](S)[C@@]1(C)F
- C[C@H]1C=[NH+][C@H]([S-])[C@@]1(C)F: barrier 33.4 ± 0.6 kcal/mol; ΔE = +19.1 ± 0.6 kcal/mol  ([1,3] hydrogen shift)
- C[C@@H](/C=N\C=S)[C@H](C)F: barrier 76.9 ± 0.6 kcal/mol; ΔE = +15.0 ± 0.6 kcal/mol